Calculated reactions (gas phase, electronic energies; machine-learned potential, ±0.8 kcal/mol)

{
  "reactant": "C=CCO/C=C(\\Cl)OC#CC",
  "reactions_kcal_mol": [
    {
      "product": "C=CCC(Cl)(C=O)OC#CC",
      "barrier": 27.1,
      "type": "[3,3] sigmatropic shift"
    }
  ]
}